Ring opening, calculated barrier and reaction energy (electronic energies, gas phase; from a machine-learned potential)

barrier, reaction energy in kJ/mol
NC1C=C=NC(C=S)=C1 | C#C/N=C(C=S)\C=C/N | 94 ± 3 | -40 ± 3
N=C1C(=S)C1O | [NH-]/C(C#[S+])=C\O | 39 ± 2 | 29 ± 9
OC1=CSOO1 | O=[S+]/C=C(\[O-])O | 4 ± 2 | -353 ± 2
N/C=C(\F)C1C=C1O | N/C=C(F)/C=C/[C]O | 109 ± 2 | 8 ± 2
ClC1=CN[C@@H]2C[C@H]12 | ClC1=CCC=[NH+][CH-]1 | 49 ± 2 | 29 ± 2
CC1C(=S)C(F)=C1C=N | C/C=C(\C=N)C(F)=C=S | 136 ± 3 | 49 ± 3
ClC1=N[C@@H]2[C@@H](Cl)[C@H]12 | ClC1=CC(Cl)C=N1 | 129 ± 9 | -161 ± 2
C/C=C(\C)C(OC)C1=COC1 | C=C(C=O)C(OC)/C(C)=C/C | 114 ± 2 | -114 ± 2
OC1=CC(N=S)C1 | C=C(O)/C=C/N=S | 121 ± 9 | -60 ± 9
CC/C(C)=C(/C)C1C=CC1 | C=C/C=C/C(C)=C(/C)CC | 118 ± 2 | -71 ± 2